Isomers by computed energy, kcal/mol (gas phase, electronic energies; best shapes found; machine-learned potential)

| isomer | energy |
|---|---|
| CN[C@@]1(C)C[C@H]1C=O | 0.0 |
| CN[C@@]1(C)C[C@@]12CO2 | 34.1 ± 0.6 |
| CNC1(C)C=C1CO | 37.6 ± 0.6 |

| isomer | energy |
|---|---|
| NC/C=C1/C(=O)CNC1N | 0.0 |
| NC/C=C1\C(=O)CNC1N | 0.2 ± 0.7 |
| N[C@@H]1NCC(O)=C1[C@@H]1CN1 | 12.8 ± 0.7 |
| N=C/C(=C(/O)CN)C1CN1 | 23.8 ± 0.7 |
| CN[C@@H](N)C(=C=O)[C@@H]1CN1 | 33.0 ± 0.7 |

| isomer | energy |
|---|---|
| CO/C(C)=N/CCF | 0.0 |
| CO/C(C)=N\CCF | 4.6 ± 0.6 |
| COC1CN1CCF | 31.4 ± 0.6 |
| COC1[CH-][NH+]1CCF | 81.0 ± 0.6 |

| isomer | energy |
|---|---|
| CCCCSC=O | 0.0 |
| O[C@@H]1CCC[C@@H]1S | 2.4 ± 0.5 |
| CCCC(S)C=O | 6.2 ± 0.5 |
| CCC/C(S)=C/O | 9.6 ± 0.5 |
| CCC/C(S)=C\O | 12.9 ± 0.5 |

| isomer | energy |
|---|---|
| OC1=CCC(Cl)O1 | 0.0 |
| O=C(Cl)[C@@H]1C[C@@H]1O | 3.8 ± 0.5 |
| O=C=CCC(O)Cl | 5.3 ± 0.5 |
| O=C[C@@H]1C[C@@]1(O)Cl | 15.3 ± 0.5 |

| isomer | energy |
|---|---|
| C/C=C(/O)N1C=CNC1 | 0.0 |
| C=NC/C=N/C(O)=C\C | 2.4 ± 0.6 |
| C=C[C@@]1(O)[C@H]2CNCN21 | 9.1 ± 0.6 |

| isomer | energy |
|---|---|
| COC1(C)NCCC1=O | 0.0 |
| C=C(OC)C(=O)CCN | 12.8 ± 0.6 |
| C=C(OC)/C(O)=C/CN | 18.2 ± 0.6 |
| CO[C@@H]1C[C@@H](CN)C1=O | 23.4 ± 0.6 |

| isomer | energy |
|---|---|
| O/N=C(/O)CC/C=P/Cl | 0.0 |
| O=NC1(O)CCCP1Cl | 0.7 ± 0.6 |
| CCCP(Cl)C(=O)N=O | 17.5 ± 2.1 |

| isomer | energy |
|---|---|
| CC[N+]#CC[BH-](O)Cl | 0.0 |
| CC/N=C\C(Cl)BO | 4.0 ± 0.6 |
| C/C=[N+]([BH2-]O)/C=C/Cl | 22.2 ± 0.6 |

| isomer | energy |
|---|---|
| NOC(CF)OC=O | 0.0 |
| NO[C@H](O)[C@@H](F)C=O | 9.7 ± 0.6 |
| NO[C@@H]1O[C@@H](O)[C@@H]1F | 21.0 ± 0.6 |